Loss of propene: 6 computed examples (electronic energies, gas phase; products apart; closed-shell steps only; machine-learned potential, ±0.7 kcal/mol)

(barrier, reaction energy; kcal/mol)
C/C=C(N)\C=C\NC(C)C → C/C=C(N)\C=C\N.C=CC: 82.7, 20.9
C=CCC(C)(C)C1(C)SS1 → C=C(C)C1(C)SS1.C=CC: 62.1, 23.5
CCCC(=O)C(=O)CCF → C=CC.O=CC(=O)CCF: 69.6, 31.4
CC(C)CC(=O)C(=O)CCCl → C=C(O)C(=O)CCCl.C=CC: 61.1, 28.3
CCCC(C)(C)C(C)Cl → C=CC.CC(C)C(C)Cl: 111.0, 22.3
CC(C)C(C=S)ON → C=CC.NO/C=C/S: 48.2, 26.5